Calculated reactions, lowest barriers found (electronic energies, gas phase; reactants and products apart; closed-shell steps only; machine-learned potential)

Start: O=CC(=S)C(O)(S)C1CC1
1. O=C[C@@]1(S)S[C@@]1(O)C1CC1; barrier 1.55 ± 0.03 eV, reaction energy -0.12 ± 0.03 eV
2. O.O=CC(=S)C(=S)C1CC1; barrier 1.77 ± 0.03 eV, reaction energy 0.41 ± 0.03 eV  (loss of water)
3. O[C@@H]1O[C@@](S)(C2CC2)C1=S; barrier 2.07 ± 0.09 eV, reaction energy 0.47 ± 0.03 eV
4. O=C(S)C1CC1.OC=C=S; barrier 2.09 ± 0.03 eV, reaction energy 0.93 ± 0.03 eV
5. OC(S)([C]S)C1CC1.[C-]#[O+]; barrier 2.66 ± 0.03 eV, reaction energy 2.02 ± 0.03 eV  (loss of carbon monoxide)


Start: CCCCN(C)SC
1. C=S.CCCCNC; barrier 2.22 ± 0.02 eV, reaction energy 0.83 ± 0.02 eV


Start: C=C(C)[Si](C)(CCl)SN
1. C=C(C)[Si](C)(CCl)[NH2+][S-]; barrier 1.00 ± 0.03 eV, reaction energy 0.63 ± 0.03 eV  ([1,2] shift of a group)
2. C[C@@H]1CNS[Si@@]1(C)CCl; barrier 2.53 ± 0.03 eV, reaction energy -0.37 ± 0.03 eV
3. C=C(C)[Si](N)(CCl)SC; barrier 2.77 ± 0.09 eV, reaction energy -1.12 ± 0.03 eV
4. CC1(C)NS[Si]1(C)CCl; barrier 3.34 ± 0.03 eV, reaction energy 0.14 ± 0.03 eV
5. C#CC.C[SiH](CCl)SN; barrier 4.07 ± 0.03 eV, reaction energy 1.91 ± 0.03 eV


Start: C#CN(CCl)C(P)CC
1. CCC1PC[C]N1CCl; barrier 1.28 ± 0.03 eV, reaction energy -0.64 ± 0.03 eV
2. C/C=C\P.C=C=NCCl; barrier 2.16 ± 0.03 eV, reaction energy 0.17 ± 0.03 eV
3. C[C@@H]1C[C]N(CCl)[C@H]1P; barrier 2.39 ± 0.03 eV, reaction energy -0.40 ± 0.03 eV
4. C#CNCCl.CCC=P; barrier 2.44 ± 0.03 eV, reaction energy 0.74 ± 0.03 eV
5. C#CNCCl.C/C=C/P; barrier 3.22 ± 0.03 eV, reaction energy 0.76 ± 0.03 eV


Start: CC1=C(CCl)NCC1
1. C=C1CCNC1=C.Cl; barrier 1.93 ± 0.02 eV, reaction energy 0.77 ± 0.02 eV  (loss of hydrogen chloride)
2. C=[NH+][C-](CCl)C(=C)C; barrier 2.40 ± 0.02 eV, reaction energy 1.69 ± 0.02 eV  (ring opening)
3. CC1C[CH-][NH+]=C1CCl; barrier 2.67 ± 0.02 eV, reaction energy 1.27 ± 0.02 eV  (hydrogen shift)
4. CC1=C(CCl)[NH2+]C[CH-]1; barrier 2.95 ± 0.02 eV, reaction energy 2.12 ± 0.02 eV  (hydrogen shift)


Start: C[C@@H]1CNO[C@H]1N
1. CC(C=N)CNO; barrier 2.56 ± 0.02 eV, reaction energy 0.43 ± 0.02 eV
2. C/C(=C\N)CNO; barrier 3.13 ± 0.02 eV, reaction energy 0.48 ± 0.02 eV
3. CC1=CONC1.N; barrier 3.22 ± 0.02 eV, reaction energy 0.84 ± 0.02 eV  (loss of ammonia)
4. CCCNOC=N; barrier 4.26 ± 0.02 eV, reaction energy 0.33 ± 0.02 eV


Start: C=C(C)C(S)SN=O
1. C=C(C)C=S.ON=S; barrier 1.38 ± 0.02 eV, reaction energy 0.90 ± 0.03 eV
2. C=C1CN(O)SC1S; barrier 1.49 ± 0.02 eV, reaction energy -0.17 ± 0.02 eV
3. C=C(C)C(=S)S.N=O; barrier 1.55 ± 0.03 eV, reaction energy 0.88 ± 0.02 eV
4. C=C(C)C=S.O=NS; barrier 1.57 ± 0.02 eV, reaction energy 0.75 ± 0.02 eV
5. C/C(=C\S)CON=S; barrier 1.66 ± 0.03 eV, reaction energy 0.39 ± 0.02 eV  ([3,3] sigmatropic shift)
6. C=CC.O=NSC=S; barrier 3.51 ± 0.03 eV, reaction energy 0.97 ± 0.02 eV  (loss of propene)


Start: FC(Cl)C1=NC1.Oc1cs[nH]c1=S
1. Oc1csnc1S[C@@]1([C@@H](F)Cl)CN1; barrier 0.10 ± 0.04 eV, reaction energy -1.47 ± 0.04 eV  (addition)


Start: BrC1NCCO1.O=C=CNS
1. O/C(=C\NS)OCC/N=C\Br; barrier 1.22 ± 0.03 eV, reaction energy -0.44 ± 0.03 eV
2. O=C(CNS)N1CCOC1Br; barrier 1.33 ± 0.03 eV, reaction energy -1.90 ± 0.03 eV  (addition)


Start: CC1(C)C=NOC1(C)C
1. C=C(C)C(C)(C)/C=N\O; barrier 2.81 ± 0.03 eV, reaction energy 0.77 ± 0.03 eV
2. [C-]#[N+]OC(C)(C)C(C)C; barrier 3.51 ± 0.03 eV, reaction energy 1.72 ± 0.03 eV


Start: C#C/C(O)=N\C
1. C#CC(=O)NC; barrier 1.50 ± 0.02 eV, reaction energy -0.51 ± 0.02 eV  ([1,3] hydrogen shift)
2. C=C=C(O)N=C; barrier 1.86 ± 0.02 eV, reaction energy 0.44 ± 0.02 eV  ([1,5] hydrogen shift)
3. C#C.CN=C=O; barrier 2.94 ± 0.02 eV, reaction energy 0.24 ± 0.02 eV  (loss of acetylene)
4. CN=C=C=CO; barrier 3.20 ± 0.02 eV, reaction energy 0.51 ± 0.02 eV  ([1,3] shift of a group)


Start: C/N=C\Cl.FC1=CCCO1
1. C=N[C@@H](Cl)[C@@H]1CCO[C@H]1F; barrier 1.45 ± 0.03 eV, reaction energy -1.20 ± 0.03 eV  (addition)
2. C/N=C\[C@@H]1CCO[C@]1(F)Cl; barrier 1.55 ± 0.03 eV, reaction energy -1.01 ± 0.03 eV
3. C=N[C@@H](Cl)[C@@]1(F)CCCO1; barrier 1.60 ± 0.03 eV, reaction energy -1.23 ± 0.03 eV  (addition)
4. C=N[C@@H](Cl)[C@]1(F)CCCO1; barrier 1.65 ± 0.03 eV, reaction energy -1.21 ± 0.03 eV  (addition)
5. CN[C@@H](Cl)[C@@]1(F)C=CCO1; barrier 1.83 ± 0.03 eV, reaction energy -1.16 ± 0.03 eV  (addition)